[1,3] shift of a group, calculated (gas phase, no zero-point energy; closed-shell steps only; from a machine-learned potential)

barrier, reaction energy in eV
- CC1CC1=C=NC(=N)O → C/C=C1/C/C1=N\C(=N)O: 2.00 ± 0.09, 0.10 ± 0.03
- O=C([SiH3])C1CO1 → [SiH3]C1=COCO1: 2.10 ± 0.02, -0.46 ± 0.02
- C[C@H]1OCN[C@H]2C=C1CC2 → C/C=C1/CC[C@H]2NCO[C@@H]12: 1.99 ± 0.03, -1.26 ± 0.03
- C[C@H]1N[C@@H](Cl)C1=S → CC1NC=C1SCl: 1.46 ± 0.02, 0.34 ± 0.02
- CCN=C=C(Cl)CN → C=C(Cl)/C(N)=N/CC: 2.25 ± 0.02, -0.95 ± 0.02
- O=C(S)C1CO1 → SC1=COCO1: 2.28 ± 0.02, 0.23 ± 0.02
- C=C(C)/C(=N\SC)OC → C=C(C)C(=O)N(C)SC: 2.36 ± 0.03, -0.58 ± 0.03
- NC/C=C/OB(N)S → C=CC(N)OB(N)S: 3.10 ± 0.02, -0.24 ± 0.02
- C/N=C(\P)N1CP1 → CN1CPN=C1P: 1.97 ± 0.03, -1.11 ± 0.02
- CC(=O)SC(O)(Cl)N(C)P → CC(=O)[N+](C)(P)C(O)([S-])Cl: 1.48 ± 0.03, 1.31 ± 0.03